[3,3] sigmatropic shift, calculated (gas phase, electronic energies)

reaction energy in kJ/mol
C=C1OC(N=S)O1>>O=C1CSN=CO1  -277 ± 9
N/C=C1\ONC1=O>>N=C1OC(N)C1=O  -144 ± 2
C=CCC1OCCC1=S>>C=CCSC1=COCC1  15 ± 3
C=COC(N)C(=C)N(C)N>>CN(N)/C(=C/N)CCC=O  -65 ± 3
C/C=C1/SCC(O)=NCC1=S>>C=N[C@@]1(O)CSC(=C=S)[C@H]1C  54 ± 3
C=N/C(OC(C)=O)=C(/N)CC>>CCC(N)=C=NCOC(C)=O  57 ± 3